Retro-[2+2] cycloaddition, calculated barrier and reaction energy (gas phase, electronic energies; products apart; closed-shell steps only)

(barrier, reaction energy; kcal/mol)
- COC(=N)C(=O)C1COO1 → C=O.COC(=N)C(=O)C=O: 25.5 ± 2.1, -49.1 ± 0.7
- CC(C)N1OC(=O)C1C → C/C=N\C(C)C.O=C=O: 38.2 ± 0.7, -43.0 ± 0.6
- CN(N)C1COC1=O → C=CN(C)N.O=C=O: 42.9 ± 0.6, -16.7 ± 0.6
- C/N=N/C1C=C(N)O1 → C#CN.C/N=N/C=O: 54.9 ± 0.6, 25.4 ± 0.6
- C[C@]12C[C@H]1[C@](F)(S)O2 → CC1=CC1.O=C(F)S: 57.5 ± 0.6, 15.8 ± 0.6
- CN(N)C1COC1=O → C=O.CN(N)C=C=O: 58.4 ± 0.6, 43.6 ± 0.6
- CCC1(S)CN=C1C → C=C(S)CC.CC#N: 62.1 ± 2.1, -1.9 ± 0.6
- C=C1CCC1OP → C=C.C=C=COP: 66.1 ± 0.5, 36.4 ± 0.5
- CO[C@H]1N[C@@]2(OC)N[C@@H]12 → COC1=CN1.COC=N: 67.8 ± 0.6, 43.6 ± 0.6
- CO/C=C1/COC1C → C=C=COC.CC=O: 75.1 ± 0.4, 15.0 ± 0.3